Computed reactions, easiest found (gas phase, no zero-point energy; reactants and products apart; closed-shell steps only)

Reactions of CCCC(=[NH2+])O[BH2-]O

| product | barrier (kcal/mol) | reaction energy (kcal/mol) |
|---|---|---|
| CCCC(N)OBO | 23 ± 1 | -24 ± 1 |
| BO.CCCC(=N)O | 53 ± 1 | 23 ± 1 |
| CCC.N[C]OBO | 92 ± 1 | 15 ± 1 |
| CC1CC(=[NH2+])O[BH-]1O.[H][H] | 92 ± 1 | 12 ± 1 |

Reactions of C=C(S)C(C)F.CNC#CCF

| product | barrier (kcal/mol) | reaction energy (kcal/mol) |
|---|---|---|
| CN/C=C(\CF)CC(=S)C(C)F | 24 ± 1 | -44 ± 1 |
| CN=C=C(CF)[C@@](C)(S)[C@@H](C)F | 29 ± 1 | -40 ± 1 |

Reactions of C[SiH2]C(F)Cl.NSC1=NC1

| product | barrier (kcal/mol) | reaction energy (kcal/mol) |
|---|---|---|
| C[Si@@H]([C@@H](F)Cl)N1C[C@@H]1SN | 34 ± 1 | -45 ± 1 |
| C[Si@@H](N)[C@H](F)Cl.SC1=NC1 | 43 ± 1 | -33 ± 1 |
| C/C(=N\[Si@@H](C)[C@@H](F)Cl)SN | 44 ± 2 | -72 ± 1 |
| C[Si@@H](NC[C]SN)[C@H](F)Cl | 49 ± 1 | -21 ± 1 |

Reactions of CC(C)C1NCCN1O

| product | barrier (kcal/mol) | reaction energy (kcal/mol) |
|---|---|---|
| CC(C)C1N=CCN1.O | 57 ± 1 | -26 ± 1 |
| CC(C)C1(O)NCCN1 | 62 ± 1 | -38 ± 1 |
| CC(C)=CN(O)CCN | 83 ± 1 | 15 ± 1 |
| CC(C)[C@@H]1NC[C@H](O)N1 | 86 ± 1 | -37 ± 1 |
| CC(C)CNCCN=O | 95 ± 1 | 20 ± 1 |